Calculated relative energies of isomers, kJ/mol (gas phase, no zero-point energy; best shapes found; machine-learned potential)

| isomer | energy |
|---|---|
| C=C([C@H](N)O)[C@@](O)(F)CCO | 0 |
| C=C(C(N)O)C(F)(CO)CO | 29 ± 3 |
| C[C@]1(C(F)(CO)CO)N[C@@H]1O | 82 ± 3 |

| isomer | energy |
|---|---|
| CC/C(Cl)=C(/OC)C(=O)CCl | 0 |
| C=C(Cl)/C(OC)=C(/O)C(C)Cl | 15 ± 3 |
| C/C=C(Cl)/C(OC)=C(/O)CCl | 19 ± 3 |
| CC/C(Cl)=C(OC)\C(O)=C\Cl | 24 ± 3 |

| isomer | energy |
|---|---|
| C/C(CC(N)=O)=N/S | 0 |
| C/C(CC(N)=O)=[NH+]\[S-] | 16 ± 9 |
| C[C@]1(N=S)C[C@@]1(N)O | 209 ± 9 |

| isomer | energy |
|---|---|
| C=C1C=C(F)C(Cl)=N1 | 0 |
| C=C1C=NC(Cl)=C1F | 37 ± 2 |
| FC1=C2CC2N=C1Cl | 211 ± 2 |
| FC1=C(Cl)NC2=C1C2 | 247 ± 3 |
| FC1=C(Cl)NC2C=C12 | 284 ± 2 |

| isomer | energy |
|---|---|
| CCC(=C=C(C)F)C=S | 0 |
| C=C(F)C#CCSCC | 32 ± 3 |
| CCSC=C=C=C(C)F | 46 ± 3 |

| isomer | energy |
|---|---|
| C=CCOPC(N)=O | 0 |
| C=C1COPC1(N)O | 32 ± 2 |
| C[C@]12COP[C@@]1(N)O2 | 56 ± 2 |
| C=C1CO[P-]C1([NH3+])O | 214 ± 3 |

| isomer | energy |
|---|---|
| CC(C=O)CCCCl | 0 |
| C/C(=C\O)CCCCl | 31 ± 2 |
| C[C@]1(CO)CC[C@H]1Cl | 41 ± 2 |
| C[C@]1(CO)C[C@@H]1CCl | 62 ± 2 |

| isomer | energy |
|---|---|
| C[C@H]1C=C[Si@@](C)(Br)[C@@H]1C | 0 |
| CC1(Br)C=C[Si](C)(C)C1 | 97 ± 3 |
| C[C@H]1C=C[Si](C)(C)[C@H]1Br | 116 ± 3 |
| C[Si]1(C)C[C@@H]2C[C@@H]2[C@@H]1Br | 143 ± 3 |
| C#C[Si](C)(C)C(Br)CC | 204 ± 3 |

| isomer | energy |
|---|---|
| C=C/C=C1/BCOC1=S | 0 |
| C=C=CC1=[BH-]COC1=[SH+] | 57 ± 3 |
| C=C=CC1BCOC1=S | 88 ± 3 |
| CC1=CC12BCOC2=S | 121 ± 3 |
| C=C=C/C(=[BH-]/CO)C#[S+] | 145 ± 3 |
| C=C1C=C2BCOC12S | 164 ± 3 |

| isomer | energy |
|---|---|
| C/C(=N\N)C(=C=O)CCCl | 0 |
| C/C(NN)=C1\CC(Cl)C1=O | 12 ± 3 |
| C=C(/C(O)=C/Cl)/C(C)=N/N | 22 ± 3 |
| C/C(=N\N)C1=C(O)C(Cl)C1 | 23 ± 3 |